Computed barriers and reaction energies (gas phase, electronic energies; reactants and products apart; closed-shell steps only; from a machine-learned potential)

reactant: CC1=[C:1](F)C2(C#N)[O:2][N:3]12
product: CC1=[N:3][C@]2(C#N)[C@@:1]1(F)[O:2]2
bonds: broken O2–N3; formed C1–O2
barrier: 1.7 ± 0.6 kcal/mol
reaction energy: -27.2 ± 0.6 kcal/mol

---

reactant: N#CC(O)C(=[NH:1])[OH:2]
product: N#CC(O)C([NH2:1])=[O:2]
bonds: broken O2–H3; formed N1–H3
barrier: 37.0 ± 0.5 kcal/mol
reaction energy: -15.0 ± 0.5 kcal/mol

reactant: N#CC([OH:1])[C:2](O)=[NH:3]
product: N#C[C@H]1[O:1][C@@:2]1(O)[NH2:3]
bonds: broken O1–H4; formed O1–C2, N3–H4
barrier: 40.4 ± 0.5 kcal/mol
reaction energy: 15.7 ± 0.5 kcal/mol

reactant: N=[C:3]([CH:2](O)C#[N:1])[OH:4]
product: N=[C:3]=[O:4].O[CH:2]=C=[NH:1]
bonds: broken C2–C3, O4–H5; formed N1–H5
barrier: 51.1 ± 0.5 kcal/mol
reaction energy: 31.7 ± 0.5 kcal/mol

reactant: N#C[CH:1](O)C(O)=[NH:2]
product: N#C/[C:1](O)=C(/O)[NH2:2]
bonds: broken C1–H3; formed N2–H3
barrier: 65.0 ± 0.5 kcal/mol
reaction energy: 0.3 ± 0.5 kcal/mol

reactant: N#CC(O)[C:1](=[NH:2])[OH:3]
product: N#CC(O)[C:1]#[N:2].[OH2:3]
bonds: broken C1–O3, N2–H4; formed O3–H4
barrier: 68.1 ± 0.5 kcal/mol
reaction energy: 16.7 ± 0.5 kcal/mol

reactant: N#C[CH:1](O)[C:2](=N)[OH:3]
product: N#C[CH2:1]O.N=[C:2]=[O:3]
bonds: broken C1–C2, O3–H4; formed C1–H4
barrier: 82.5 ± 0.5 kcal/mol
reaction energy: 2.6 ± 0.5 kcal/mol

---

reactant: CCN1CCC[C@@H:1]([C@H:2](C)[NH2:3])C1
product: CCN1CCC/[C:1](=[CH:2]\C)C1.[NH3:3]
bonds: broken C1–H4, C2–N3; formed N3–H4
barrier: 82.2 ± 0.8 kcal/mol
reaction energy: 14.6 ± 0.8 kcal/mol

---

reactant: CC[C@@:1]([C@@H]1CO1)([NH2:2])[Cl:3]
product: CC[C:1](C1CO1)=[NH:2].[ClH:3]
bonds: broken C1–Cl3, N2–H4; formed Cl3–H4
barrier: 18.6 ± 0.6 kcal/mol
reaction energy: 16.7 ± 0.6 kcal/mol

reactant: CC[C@:1](Cl)([NH2:2])[C@@H:3]1C[O:4]1
product: CC[C@:1]1(Cl)[C@H:3]([NH2:2])C[O:4]1
bonds: broken C1–N2, C3–O4; formed C1–O4, N2–C3
barrier: 72.0 ± 0.6 kcal/mol
reaction energy: -2.1 ± 0.6 kcal/mol

---

reactant: CC(=S)C1=C[CH2:1][O:2]1
product: CC(=S)C(C=[CH2:1])=[O:2]
bonds: broken C1–O2
barrier: 28.4 ± 0.5 kcal/mol
reaction energy: -23.1 ± 0.5 kcal/mol

reactant: C1=C(C([CH3:1])=[S:2])OC1
product: C1=C(C(=[CH2:1])[SH:2])OC1
bonds: broken C1–H3; formed S2–H3
barrier: 59.8 ± 0.5 kcal/mol
reaction energy: 4.5 ± 0.5 kcal/mol

reactant: CC(=[S:1])[C:2]1=CC[O:3]1
product: CC1=[S+:1][C:2]/1=C/C[O-:3]
bonds: broken C2–O3; formed S1–C2
barrier: 69.8 ± 2.1 kcal/mol
reaction energy: 63.0 ± 2.1 kcal/mol

---

reactant: CS[C:1](C)([CH3:2])[F:3]
product: CS[C:1](C)=[CH2:2].[FH:3]
bonds: broken C1–F3, C2–H4; formed F3–H4
barrier: 52.9 ± 0.4 kcal/mol
reaction energy: 14.6 ± 0.4 kcal/mol

reactant: CS[C:1](C)([CH3:2])[F:3]
product: CS[CH:1](C)[CH2:2][F:3]
bonds: broken C1–F3, C2–H4; formed C1–H4, C2–F3
barrier: 79.3 ± 0.4 kcal/mol
reaction energy: 5.5 ± 0.4 kcal/mol

reactant: C[C:3](C)([S:2][CH3:1])[F:4]
product: C[C:3](C)=[S:2].[CH3:1][F:4]
bonds: broken C1–S2, C3–F4; formed C1–F4
barrier: 84.8 ± 0.5 kcal/mol
reaction energy: 24.4 ± 0.4 kcal/mol

---

reactant: N[CH2:1][S:2][CH2:3]C(F)=[C:4]=S
product: FC(=[CH2:3])[CH:4]=S.N[CH:1]=[S:2]
bonds: broken C1–H5, S2–C3; formed C4–H5
barrier: 27.7 ± 2.1 kcal/mol
reaction energy: -6.9 ± 0.6 kcal/mol

reactant: FC(=C=S)C[S:3][CH2:2][NH2:1]
product: FC(=C=S)C[SH:3].[NH:1]=[CH2:2]
bonds: broken N1–H4, C2–S3; formed S3–H4
barrier: 48.5 ± 0.6 kcal/mol
reaction energy: 23.5 ± 0.6 kcal/mol

reactant: N[CH2:1][S:2][CH2:3]C(F)=C=S
product: FC(=C=S)[CH:3]=[S:2].N[CH3:1]
bonds: broken C1–S2, C3–H4; formed C1–H4
barrier: 59.1 ± 0.6 kcal/mol
reaction energy: 19.5 ± 0.6 kcal/mol

---

reactant: C=[C:1]=C1C=C(OC)[CH2:2]1
product: C=[CH:1]C1=[CH:2]C(OC)=C1
bonds: broken C2–H3; formed C1–H3
barrier: 76.5 ± 0.3 kcal/mol
reaction energy: 16.9 ± 0.3 kcal/mol

reactant: C=[C:1]=[C:2]1[CH:3]=C(OC)[CH2:4]1
product: C=[C:1]1[C@@H:2]2[C@H:3]1C(OC)=[CH:4]2
bonds: broken C4–H5; formed C1–C3, C2–H5
barrier: 84.3 ± 0.4 kcal/mol
reaction energy: 17.4 ± 0.3 kcal/mol

reactant: CO[C:2]1=CC(=C=[CH2:1])C1
product: CO[CH:2]1C=C(C#[CH:1])C1
bonds: broken C1–H3; formed C2–H3
barrier: 84.5 ± 0.3 kcal/mol
reaction energy: 5.5 ± 0.3 kcal/mol

reactant: C=[C:1]=C1C=[C:2](O[CH3:3])C1
product: C=[CH:1]C1=C[C:2]2(C1)O[CH2:3]2
bonds: broken C3–H4; formed C1–H4, C2–C3
barrier: 85.2 ± 0.3 kcal/mol
reaction energy: -7.6 ± 0.3 kcal/mol

reactant: C=C=C1[CH:1]=[C:2](OC)[CH2:3]1
product: C=C=C1[C@@H:1]2[C@@H:2](OC)[C@H:3]12
bonds: broken C3–H4; formed C1–C3, C2–H4
barrier: 85.9 ± 2.0 kcal/mol
reaction energy: 32.7 ± 0.3 kcal/mol

reactant: CO[C:4]1=[CH:3][C:2](=C=[CH2:1])C1
product: CO[C@@:4]12C[C@:2]1(C#[CH:1])[CH2:3]2
bonds: broken C1–H5; formed C2–C4, C3–H5
barrier: 100.8 ± 0.3 kcal/mol
reaction energy: 26.7 ± 0.3 kcal/mol

---

reactant: ClCC[CH:2]([CH3:1])[F:3]
product: ClCC[CH:2]=[CH2:1].[FH:3]
bonds: broken C1–H4, C2–F3; formed F3–H4
barrier: 59.8 ± 0.4 kcal/mol
reaction energy: 17.9 ± 0.4 kcal/mol

reactant: C[CH:1]([F:2])[CH2:3]CCl
product: C/[CH:1]=[CH:3]/CCl.[FH:2]
bonds: broken C1–F2, C3–H4; formed F2–H4
barrier: 60.9 ± 0.4 kcal/mol
reaction energy: 16.0 ± 0.4 kcal/mol

reactant: C[CH:1]([F:2])[CH2:3]CCl
product: C/[CH:1]=[CH:3]\CCl.[FH:2]
bonds: broken C1–F2, C3–H4; formed F2–H4
barrier: 61.4 ± 0.4 kcal/mol
reaction energy: 17.3 ± 0.4 kcal/mol

reactant: CC(F)[CH2:1][CH2:2][Cl:3]
product: CC(F)[CH:1]=[CH2:2].[ClH:3]
bonds: broken C1–H4, C2–Cl3; formed Cl3–H4
barrier: 63.5 ± 0.4 kcal/mol
reaction energy: 20.8 ± 0.4 kcal/mol

reactant: C[CH:1](F)[CH2:2][CH2:3][Cl:4]
product: C[CH:1](F)[Cl:4].[CH2:2]=[CH2:3]
bonds: broken C1–C2, C3–Cl4; formed C1–Cl4
barrier: 91.3 ± 0.4 kcal/mol
reaction energy: 27.6 ± 0.4 kcal/mol

reactant: FC(C[CH2:2][Cl:3])[CH3:1]
product: FC1C[CH2:2][CH2:1]1.[ClH:3]
bonds: broken C1–H4, C2–Cl3; formed C1–C2, Cl3–H4
barrier: 91.5 ± 0.5 kcal/mol
reaction energy: 24.3 ± 0.4 kcal/mol

---

reactant: COC[C:3](O)=[S:4].OC[C:2]#CN=[O:1]
product: COC[C:3]1(O)[O:1]N=C=[C:2](CO)[S:4]1
bonds: formed O1–C3, C2–S4
barrier: 7.5 ± 0.8 kcal/mol
reaction energy: -29.0 ± 0.9 kcal/mol

reactant: COCC([OH:3])=[S:4].OCC#C[N:2]=[O:1]
product: COCC(=[O:3])[S:4][N:2](C#CCO)[OH:1]
bonds: broken O3–H5; formed O1–H5, N2–S4
barrier: 10.6 ± 0.8 kcal/mol
reaction energy: -20.6 ± 0.8 kcal/mol

reactant: COCC(=S)[OH:3].OC[C:2]#CN=[O:1]
product: COCC(=S)[O:3][C:2](=C=N[OH:1])CO
bonds: broken O3–H4; formed O1–H4, C2–O3
barrier: 34.3 ± 0.8 kcal/mol
reaction energy: -31.2 ± 0.8 kcal/mol

---

reactant: C/C(NO)=[C:2](\[CH3:1])[Br:3]
product: CC(NO)=[C:2]=[CH2:1].[BrH:3]
bonds: broken C1–H4, C2–Br3; formed Br3–H4
barrier: 63.9 ± 0.5 kcal/mol
reaction energy: 32.3 ± 0.5 kcal/mol

reactant: C/[C:1](Br)=[C:2](\C)N[OH:3]
product: C[C@H:1](Br)[C@@:2]1(C)N[O:3]1
bonds: broken O3–H4; formed C1–H4, C2–O3
barrier: 66.4 ± 0.5 kcal/mol
reaction energy: -0.7 ± 0.5 kcal/mol

---

reactant: CS(=O)(=O)CO[S:1](=O)(=O)[O:2]C.C[BH2:3]
product: CS(=O)(=O)CO[SH:1](=O)=O.C[O:2][BH:3]C
bonds: broken S1–O2, B3–H4; formed S1–H4, O2–B3
barrier: 41.9 ± 0.9 kcal/mol
reaction energy: -35.7 ± 0.9 kcal/mol